Calculated reactions, lowest barriers found (electronic energies, gas phase; reactants and products apart; closed-shell steps only)

reactant: C=CN(C)C.CC(=O)OO
product: CC(=O)OC(CO)N(C)C
barrier: 40 ± 3 kJ/mol
reaction energy: -315 ± 3 kJ/mol

reactant: C=CN(C)C.CC(=O)OO
product: C=C[N+](C)(C)[O-].CC(=O)O
barrier: 55 ± 3 kJ/mol
reaction energy: -41 ± 3 kJ/mol

reactant: C=CN(C)C.CC(=O)OO
product: C=C(OO)OC(C)N(C)C
barrier: 127 ± 3 kJ/mol
reaction energy: 52 ± 3 kJ/mol

---

reactant: CC1OC(O)=C1CF
product: C/C=C(\CF)C(=O)O
barrier: 78 ± 3 kJ/mol
reaction energy: -155 ± 2 kJ/mol

reactant: CC1OC(O)=C1CF
product: C=C1C(=O)OC1C.F
barrier: 110 ± 2 kJ/mol
reaction energy: -68 ± 2 kJ/mol

reactant: CC1OC(O)=C1CF
product: CC(O)C(=C=O)CF
barrier: 239 ± 3 kJ/mol
reaction energy: -55 ± 2 kJ/mol

---

reactant: CP(C)C(C=O)CO
product: C=O.CP(C)/C=C/O
barrier: 160 ± 2 kJ/mol
reaction energy: 106 ± 2 kJ/mol

reactant: CP(C)C(C=O)CO
product: CP(C)[C@H]1CO[C@H]1O
barrier: 225 ± 2 kJ/mol
reaction energy: 45 ± 2 kJ/mol

reactant: CP(C)C(C=O)CO
product: CP(C)[C@H]1CO[C@@H]1O
barrier: 227 ± 2 kJ/mol
reaction energy: 53 ± 2 kJ/mol

reactant: CP(C)C(C=O)CO
product: C=C(C=O)P(C)C.O
barrier: 237 ± 2 kJ/mol
reaction energy: 37 ± 2 kJ/mol

reactant: CP(C)C(C=O)CO
product: CP(C)/C(=C\O)CO
barrier: 279 ± 2 kJ/mol
reaction energy: 17 ± 2 kJ/mol

---

reactant: C/C=N\CSC(C)C
product: C=NCC.CC(C)=S
barrier: 178 ± 2 kJ/mol
reaction energy: 78 ± 2 kJ/mol

reactant: C/C=N\CSC(C)C
product: C=CN=C.CC(C)S
barrier: 205 ± 2 kJ/mol
reaction energy: 94 ± 2 kJ/mol

reactant: C/C=N\CSC(C)C
product: C/C=N\C.CC(C)=S
barrier: 284 ± 9 kJ/mol
reaction energy: 76 ± 2 kJ/mol

reactant: C/C=N\CSC(C)C
product: C/C=N\CS.C=CC
barrier: 297 ± 2 kJ/mol
reaction energy: 104 ± 2 kJ/mol

reactant: C/C=N\CSC(C)C
product: C/C=N\CSCCC
barrier: 386 ± 2 kJ/mol
reaction energy: 7 ± 2 kJ/mol

---

reactant: CC(C=O)C(F)F
product: C/C=C/F.O=CF
barrier: 261 ± 2 kJ/mol
reaction energy: 74 ± 2 kJ/mol

reactant: CC(C=O)C(F)F
product: C/C(C=O)=C\F.F
barrier: 268 ± 2 kJ/mol
reaction energy: 60 ± 2 kJ/mol

reactant: CC(C=O)C(F)F
product: C/C(C=O)=C/F.F
barrier: 272 ± 2 kJ/mol
reaction energy: 69 ± 2 kJ/mol

reactant: CC(C=O)C(F)F
product: C/C(=C/O)C(F)F
barrier: 291 ± 2 kJ/mol
reaction energy: 26 ± 2 kJ/mol

reactant: CC(C=O)C(F)F
product: C=CC(F)F.C=O
barrier: 340 ± 2 kJ/mol
reaction energy: 136 ± 2 kJ/mol

reactant: CC(C=O)C(F)F
product: C=O.CC=C(F)F
barrier: 349 ± 2 kJ/mol
reaction energy: 144 ± 2 kJ/mol

reactant: CC(C=O)C(F)F
product: CO/C=C/C(F)F
barrier: 394 ± 2 kJ/mol
reaction energy: 76 ± 2 kJ/mol

reactant: CC(C=O)C(F)F
product: C[C@H](F)[C@H](F)C=O
barrier: 416 ± 2 kJ/mol
reaction energy: 31 ± 2 kJ/mol

---

reactant: C/C=C(\O)CF.NC1OCC1=S
product: C[C@H](C(=O)CF)[C@]1(S)CO[C@H]1N
barrier: 44 ± 4 kJ/mol
reaction energy: -129 ± 4 kJ/mol

reactant: C/C=C(\O)CF.NC1OCC1=S
product: CCC(O)(CF)SC1=C(N)OC1
barrier: 139 ± 4 kJ/mol
reaction energy: -97 ± 4 kJ/mol

reactant: C/C=C(\O)CF.NC1OCC1=S
product: CC[C@](O)(CF)SC1=CO[C@@H]1N
barrier: 141 ± 4 kJ/mol
reaction energy: -75 ± 4 kJ/mol